Isomers by computed energy, kJ/mol (gas phase, electronic energies; best shapes found; ±3 kJ/mol)

| isomer | energy |
|---|---|
| CCC1(C=N)CCCO1 | 0 |
| CCC(C=N)CCC=O | 8 |
| C=CCC(O)(C=N)CC | 37 |
| C/C=C(\C=N)CCCO | 43 |

| isomer | energy |
|---|---|
| C=C(C)C(Cl)C(C)=O | 0 |
| C=C(C)/C(Cl)=C/CO | 54 |
| C=C(C)[C@H](Cl)[C@H]1CO1 | 111 |
| CC1(C)[C@H]2O[C@H]2[C@H]1Cl | 125 |